Calculated relative energies of isomers, kcal/mol (electronic energies, gas phase; best shapes found; ±0.6 kcal/mol)

isomer,energy
OC1CC=NNC1,0.0
C1CN2NCC1O2,32.7
ON1CCC=CN1,38.4
ON1CC=CCN1,42.7

---

isomer,energy
CC[SiH2]OC1CCC(C)=P1,0.0
C=C(O[SiH2]CC)P1CC1C,14.4
C=C(O[SiH2]CC)P=C(C)C,17.7
C=C(C)PC(=C)O[SiH2]CC,19.2
C=C(C)P1CC1O[SiH2]CC,21.3

---

isomer,energy
O=CNCCC(Cl)CCl,0.0
O[C@H]1NCC[C@@H](Cl)[C@@H]1Cl,4.8
NCC[C@@H](Cl)[C@H](Cl)C=O,16.8
C=N[C@H](O)[C@@H](Cl)[C@@H](C)Cl,20.5

---

isomer,energy
C=CCC(=N)CB(O)O,0.0
C=CCC(C=N)B(O)O,10.6
C=CC/C=N/CB(O)O,12.3
OB1OCCC[C@H]2N[C@@H]12,18.4
C=CC[C@H]1N[C@H]1B(O)O,22.1